Dissociation, calculated (gas phase, electronic energies; products in contact; closed-shell steps only)

reaction energy, barrier in kcal/mol
CCC1=C=NC(C)(S)C1 | CCC1=C=[N+]=C(C)C1.[SH-] | 22.1 ± 2.1 | 24.3 ± 2.1
CO[C@@](N)(Cl)[C@H](C)SC | COC(=[NH2+])C(C)SC.[Cl-] | 0.2 ± 0.6 | 19.4 ± 0.6
CCNC(N=C=O)NC | CCN/C=[NH+]\C.N#C[O-] | 8.4 ± 0.6 | 10.7 ± 0.6
CSC1=COC(=O)CS1 | C[S-].O=C1C[S+]=C=CO1 | 87.5 ± 2.1 | 87.8 ± 2.1